Computed reactions and their energies (gas phase, electronic energies; products apart; closed-shell steps only; from a machine-learned potential, ±0.6 kcal/mol)

**CNCC(C)(F)CCl**
  C=C(CCl)CNC.F   ΔE = 18.3 kcal/mol
  CN/C=C(\C)CCl.F   ΔE = 14.7 kcal/mol
  C=N.CC(C)(F)CCl   ΔE = 15.1 kcal/mol